Computed barriers and reaction energies (gas phase, no zero-point energy)

CC(=C/C=[N:1]/C)[CH3:2] → CC(/C=C\[NH:1]C)=[CH2:2] ([1,5] hydrogen shift): broken C2-H3; formed N1-H3; ΔE = +5.9 ± 0.5 kcal/mol   Ea = 33.1 ± 0.5 kcal/mol

C/[N:1]=C/C=[C:2](C)C → C[N:1]1C=C[C:2]1(C)C (ring closure (ring of 4)): formed N1-C2; ΔE = +21.3 ± 0.5 kcal/mol   Ea = 48.2 ± 0.5 kcal/mol

CC(C)=[CH:2]/C=[N:1]/C → CC(C)=[C:2]=C[NH:1]C ([1,3] hydrogen shift): broken C2-H3; formed N1-H3; ΔE = +20.1 ± 0.5 kcal/mol   Ea = 69.8 ± 0.5 kcal/mol

CC(=[CH:3]/[CH:2]=[N:1]/C)[CH3:4] → CC([CH:3]1[N:1](C)[CH2:2]1)=[CH2:4] (rearrangement): broken C4-H5; formed N1-C3, C2-H5; ΔE = +21.1 ± 0.5 kcal/mol   Ea = 76.0 ± 2.1 kcal/mol

CC(=C/[CH:2]=[N:1]/C)[CH3:3] → CC1=C[CH:2]([NH:1]C)[CH2:3]1 (rearrangement): broken C3-H4; formed N1-H4, C2-C3; ΔE = +17.9 ± 0.5 kcal/mol   Ea = 104.0 ± 0.5 kcal/mol